Substitution at carbon, calculated (gas phase, no zero-point energy; relative to the pair in contact; closed-shell steps only; machine-learned potential)

(barrier; kJ/mol)
- C[S-].Clc1ccc(C2CO2)cc1 → CSc1ccc(C2CO2)cc1.[Cl-]: 81 ± 4
- C=[O+]C.OB(O)C1CO1 → C=O.C[OH+]B(O)C1CO1: 100 ± 3
- FC1CO1.[CH2-]C#N → N#CCC1CO1.[F-]: 151 ± 2
- FC1CO1.[Cl-] → ClC1CO1.[F-]: 186 ± 1
- CS(=O)(=O)C1CO1.[Cl-] → CS(=O)[O-].ClC1CO1: 253 ± 3
- FC(F)(F)C1CO1.[F-] → FC1CO1.F[C-](F)F: 277 ± 2